Calculated reactions, lowest barriers found (gas phase, no zero-point energy; reactants and products apart; closed-shell steps only)

reaction, reaction energy, barrier (kcal/mol)
C=C(NC)C(=O)C(=S)N=O>>C/[NH+]=C1\CSC(N=O)=C1[O-]  -16 ± 2  17 ± 2
C=CCCNN.CC(CF)CS>>C[C@H](CF)CS[C@H](C)CCNN  -22 ± 1  46 ± 2
C=CCCNN.CC(CF)CS>>CC(CF)CSCCCCNN  -22 ± 1  48 ± 1
F/C=N\C1(F)OCO1>>C=O.O=C(F)/N=C\F  -5 ± 1  41 ± 1
F/C=N\C1(F)OCO1>>FC(F)N=C1OCO1  -7 ± 1  49 ± 1
F/C=N\C1(F)OCO1>>FC1=NC(F)OCO1  -24 ± 1  53 ± 1
F/C=N\C1(F)OCO1>>F.[C-]#[N+]C1(F)OCO1  23 ± 1  56 ± 1